[1,4] shift of a group: 5 computed examples (electronic energies, gas phase; closed-shell steps only)

barrier, reaction energy in eV
C#C/C=C\C([O-])(O)OC → [CH-]=C(O)/C=C\C(=O)OC: 0.97 ± 0.02, 0.08 ± 0.02
CC(C)(N=S)SS → CC(C)([S-])/N=[S+]\S: 1.13 ± 0.09, 1.04 ± 0.09
CO/C(=C\C#CN)CN → CC(=C=[NH2+])/C=C(\[O-])CN: 2.80 ± 0.03, -0.40 ± 0.03
CC#COC1(Br)CC1 → CC1=[C-][O+]=C(Br)CC1: 3.01 ± 0.09, 0.87 ± 0.09
C#CN1[C@H](F)CO[Si@@H]1F → F/C=[C-]\[N+]1=CCO[SiH]1F: 2.82 ± 0.03, 1.54 ± 0.03